Partners for C#CCO: lowest calculated barriers found (gas phase, no zero-point energy; reactants and products apart; closed-shell steps only; ±0.018 eV)

| partner | products | barrier (eV) | reaction energy (eV) |
|---|---|---|---|
| formonitrile oxide | OCc1ccno1 | 0.52 | -3.53 |
| phosphaethene | CPC=C=CO | 0.60 | -1.50 |
| cyclopentadiene | OCC1=C[C@@H]2C=C[C@H]1C2 | 0.86 | -1.50 |
| N,N-dimethylvinylamine | CN(C)CCC=C=CO | 1.26 | -0.98 |
| methyl vinyl ether | COCCC=C=CO | 1.36 | -1.09 |
| silane | C#CCO[SiH3].[H][H] | 1.75 | -0.65 |
| trimethylamine | CN(C)C/C=C\CO | 2.41 | -1.74 |